Calculated reactions (gas phase, no zero-point energy; relative to separate molecules; closed-shell steps only)

Reactant: O=C=C1S[C@H](S)C[C@H]1F
Product: O=C=C(S)C(F)CC=S
Barrier: 42 ± 1 kcal/mol

Reactant: O=C=C1S[C@H](S)C[C@H]1F
Product: CC(F)C(=C=O)SC=S
Barrier: 82 ± 1 kcal/mol


Reactant: CC(=C=S)C(C)S
Product: C/C=C(/C)C(=S)S
Barrier: 40 ± 1 kcal/mol

Reactant: CC(=C=S)C(C)S
Product: C[C@@H](C#[S+])[C@H](C)[S-]
Barrier: 46 ± 1 kcal/mol

Reactant: CC(=C=S)C(C)S
Product: CC#CS.CC=S
Barrier: 47 ± 1 kcal/mol

Reactant: CC(=C=S)C(C)S
Product: C=CS.CC#CS
Barrier: 55 ± 1 kcal/mol

Reactant: CC(=C=S)C(C)S
Product: C=C(C=S)C(C)S
Barrier: 67 ± 1 kcal/mol


Reactant: CC1=C2C[C@H](C)[C@@H](C2)C1=O
Product: CC1=C(O)[C@@]23C[C@@]12C[C@@H]3C
Barrier: 77 ± 1 kcal/mol

Reactant: CC1=C2C[C@H](C)[C@@H](C2)C1=O
Product: CC1=C(O)[C@@H]2CC1=C[C@@H]2C
Barrier: 90 ± 1 kcal/mol


Reactant: C=C(C(Cl)=C=O)C(C)(C)O
Product: CC(C)(O)C1=C(Cl)C(=O)C1
Barrier: 28 ± 1 kcal/mol

Reactant: C=C(C(Cl)=C=O)C(C)(C)O
Product: CC1(C)C/C1=C(\Cl)C(=O)O
Barrier: 34 ± 1 kcal/mol

Reactant: C=C(C(Cl)=C=O)C(C)(C)O
Product: C=C1C(Cl)=C(O)OC1(C)C
Barrier: 36 ± 1 kcal/mol

Reactant: C=C(C(Cl)=C=O)C(C)(C)O
Product: C=C1C(Cl)C(=O)OC1(C)C
Barrier: 42 ± 1 kcal/mol

Reactant: C=C(C(Cl)=C=O)C(C)(C)O
Product: C=C1[C@H](Cl)C(=O)C[C@]1(C)O
Barrier: 58 ± 1 kcal/mol

Reactant: C=C(C(Cl)=C=O)C(C)(C)O
Product: C=C1C(Cl)=C(O)CC1(C)O
Barrier: 68 ± 1 kcal/mol

Reactant: C=C(C(Cl)=C=O)C(C)(C)O
Product: C=C(C)C(=C)C(Cl)=C=O.O
Barrier: 69 ± 1 kcal/mol

Reactant: C=C(C(Cl)=C=O)C(C)(C)O
Product: C=CC(Cl)=C=O.CC(C)=O
Barrier: 87 ± 1 kcal/mol


Reactant: N[C@H]1CC[C@@H]1CBr
Product: N[C@H]1CC[C@H](Br)C1
Barrier: 54 ± 1 kcal/mol

Reactant: N[C@H]1CC[C@@H]1CBr
Product: BrCC1C=CC1.N
Barrier: 76 ± 1 kcal/mol

Reactant: N[C@H]1CC[C@@H]1CBr
Product: N=CCCCCBr
Barrier: 88 ± 1 kcal/mol


Reactant: C[BH-](C(C)C#N)[N+]12CC(Cl)C1C2
Product: CB([C@H](C)C#N)N1C[C@@H](Cl)[C@@H]1C
Barrier: 59 ± 1 kcal/mol

Reactant: C[BH-](C(C)C#N)[N+]12CC(Cl)C1C2
Product: CB([C@H](C)C#N)N1C[C@H]1[C@@H](C)Cl
Barrier: 75 ± 1 kcal/mol


Reactant: C=C1ONC1=C=S.CN1CCC1=S
Product: CN1CCC12SCC1=C(NO1)C2=S
Barrier: 28 ± 1 kcal/mol

Reactant: C=C1ONC1=C=S.CN1CCC1=S
Product: CN1CC=C1SCC1ONC1=C=S
Barrier: 49 ± 1 kcal/mol


Reactant: CC(C)(C)OC(=[NH2+])CB(O)O
Product: C.CC(C)=[O+]C(=N)CB(O)O
Barrier: 70 ± 1 kcal/mol

Reactant: CC(C)(C)OC(=[NH2+])CB(O)O
Product: CC(C)(C)[OH+]/C(N)=C/B(O)O
Barrier: 72 ± 1 kcal/mol


Reactant: C=NC(C)N(N)BO
Product: CC(N=N)N(C)BO
Barrier: 48 ± 1 kcal/mol

Reactant: C=NC(C)N(N)BO
Product: CC1NCOBN1N
Barrier: 49 ± 1 kcal/mol

Reactant: C=NC(C)N(N)BO
Product: CC1N(C)B(O)N1N
Barrier: 56 ± 1 kcal/mol

Reactant: C=NC(C)N(N)BO
Product: CC1NCNN1BO
Barrier: 60 ± 1 kcal/mol

Reactant: C=NC(C)N(N)BO
Product: C=N/C(C)=N\BO.N
Barrier: 68 ± 1 kcal/mol

Reactant: C=NC(C)N(N)BO
Product: C=N/C(C)=N/BO.N
Barrier: 69 ± 1 kcal/mol

Reactant: C=NC(C)N(N)BO
Product: C=CN(N)BO.C=N
Barrier: 73 ± 1 kcal/mol

Reactant: C=NC(C)N(N)BO
Product: CC1NCB(O)N1N
Barrier: 88 ± 1 kcal/mol

Reactant: C=NC(C)N(N)BO
Product: C=NC(C)NB(N)O
Barrier: 114 ± 1 kcal/mol


Reactant: CN1OC=C1O
Product: C/N=C(\O)C=O
Barrier: 18 ± 2 kcal/mol

Reactant: CN1OC=C1O
Product: C/N=C(/O)C=O
Barrier: 23 ± 2 kcal/mol

Reactant: CN1OC=C1O
Product: CN1OCC1=O
Barrier: 61 ± 1 kcal/mol


Reactant: C=C(F)[C@]12C[C@@H]1O2
Product: C=CC(=O)C(=C)F
Barrier: 20 ± 1 kcal/mol


Reactant: CCC(S)C(=C=O)C=S
Product: CCC(S)C1=CSC1=O
Barrier: 8 ± 1 kcal/mol

Reactant: CCC(S)C(=C=O)C=S
Product: CC[C@H]1S[C@H](S)C1=C=O
Barrier: 53 ± 1 kcal/mol

Reactant: CCC(S)C(=C=O)C=S
Product: CC[C@H]1S[C@H]1C=S.[C-]#[O+]
Barrier: 55 ± 1 kcal/mol

Reactant: CCC(S)C(=C=O)C=S
Product: C/C=C/C(=C=O)C=S.S
Barrier: 62 ± 1 kcal/mol

Reactant: CCC(S)C(=C=O)C=S
Product: O=C1CCC(S)/C1=C/S
Barrier: 67 ± 1 kcal/mol

Reactant: CCC(S)C(=C=O)C=S
Product: CCC=S.OC#CC=S
Barrier: 67 ± 1 kcal/mol

Reactant: CCC(S)C(=C=O)C=S
Product: CCC1SC(O)=C1C=S
Barrier: 70 ± 1 kcal/mol